Isomers, calculated energies in kcal/mol (gas phase, no zero-point energy; best shapes found; ±0.6 kcal/mol)

C[C@H]1OCN[C@@H]1F  0.0
C=NC(F)OCC  13.1
CCOC/N=C\F  14.2

---

C=C(C)/C=C(\F)Cl  0.0
C=C/C=C\C(F)Cl  0.7
C=CC/C=C(\F)Cl  5.4
F/C(Cl)=C\C1CC1  10.0

---

C=C=C(Cl)N1C=COCP1N  0.0
NP1COC(CC#CCl)C=N1  6.3
C=C/C(Cl)=N/C=C\OCP=N  7.2
C=C=C(Cl)/N=C/COCP=N  36.1

---

O=C(P)C1CCOC1  0.0
C=C(CCO)C(=O)P  4.8
O/C(P)=C1/CCOC1  7.8
C=C(CC=O)C(O)P  10.0